Substituent effects on [R]NC(N)=O ([1,3] hydrogen shift), calculated (gas phase, electronic energies; closed-shell steps only; lowest routes found; from a machine-learned potential)

R = 2-oxopropyl: CC(=O)CNC(N)=O → CC(=O)C/N=C(/[NH3+])[O-]

| R | barrier (kJ/mol) | reaction energy (kJ/mol) |
|---|---|---|
| methoxy | 216 ± 2 | 145 ± 2 |
| cyanomethyl | 205 ± 2 | 131 ± 2 |
| difluoromethyl | 207 ± 2 | 129 ± 2 |
| 2-oxopropyl | 219 ± 2 | 150 ± 2 |
| methylsulfonyl | 217 ± 2 | 105 ± 2 |
| chloro | 195 ± 2 | 115 ± 2 |
| trifluoromethoxy | 208 ± 3 | 122 ± 3 |
| cyano | 202 ± 2 | 113 ± 2 |
| chloromethyl | 212 ± 2 | 141 ± 2 |
| acetoxy | 202 ± 2 | 122 ± 2 |
| hydroxymethyl | 222 ± 2 | 151 ± 2 |
| carboxymethyl | 214 ± 2 | 144 ± 2 |
| hydroxy | 215 ± 1 | 134 ± 1 |
| trifluoromethyl | 204 ± 2 | 119 ± 2 |
| 4-cyanophenyl | 194 ± 4 | 123 ± 4 |
| bromo | 194 ± 1 | 113 ± 2 |
| amino | 217 ± 1 | 145 ± 1 |
| phenoxy | 215 ± 3 | 134 ± 3 |
| 2-thienyl | 197 ± 3 | 123 ± 3 |
| 2-furyl | 199 ± 3 | 122 ± 3 |